Isomers by computed energy, kcal/mol (gas phase, electronic energies; best shapes found; ±0.7 kcal/mol)

O=CC1=CC(=O)C=CC1([O-])F < O=CC1=CC([O-])=CC(F)C1=O < O=CC1(F)C=C([O-])C=CC1=O
0, 5, 9

C[C@@H](S[C@@](C)(O)F)C(=N)N < C[C@H]1S[C@](C)(F)ON[C@@H]1N < CC1SC(C)(F)[NH+]([O-])C1N < C[C@H](C=N)S[C@](C)(F)ON
0, 41, 52, 56